Calculated reactions, lowest barriers found (gas phase, no zero-point energy; reactants and products apart; closed-shell steps only)

{
 "reactant": "CCC(CC)C(C)S",
 "reactions_kj_mol": [
  {
   "product": "CC=C(CC)CC.S",
   "reaction_energy": 77,
   "barrier": 291,
   "error": 2,
   "type": "loss of hydrogen sulfide"
  },
  {
   "product": "CC=S.CCCCC",
   "reaction_energy": 89,
   "barrier": 339,
   "error": 2
  },
  {
   "product": "C.CCC(C=S)CC",
   "reaction_energy": 76,
   "barrier": 368,
   "error": 9,
   "type": "loss of methane"
  },
  {
   "product": "CC[C@@H](C)[C@@H](S)CC",
   "reaction_energy": -1,
   "barrier": 383,
   "error": 2
  },
  {
   "product": "C=CS.CCCCC",
   "reaction_energy": 100,
   "barrier": 480,
   "error": 2
  }
 ]
}


{
 "reactant": "C=NCC(=S)Cl.ClC12CN1C2",
 "reactions_kj_mol": [
  {
   "product": "C=NC[C@@]1(Cl)S[C@]1(Cl)CN=C",
   "reaction_energy": -193,
   "barrier": 199,
   "error": 3
  }
 ]
}


{
 "reactant": "CN[C@@]12C[SiH2][C@@H]1N2",
 "reactions_kj_mol": [
  {
   "product": "CNC12[CH-][NH+]1[SiH2]C2",
   "reaction_energy": 147,
   "barrier": 154,
   "error": 2,
   "type": "[1,2] shift of a group"
  },
  {
   "product": "CNC1(C=N)C[SiH2]1",
   "reaction_energy": 5,
   "barrier": 177,
   "error": 2
  },
  {
   "product": "C/N=C1\\C[SiH2]CN1",
   "reaction_energy": -146,
   "barrier": 211,
   "error": 2
  },
  {
   "product": "C/N=C1\\C[SiH2][CH-][NH2+]1",
   "reaction_energy": 91,
   "barrier": 240,
   "error": 2
  },
  {
   "product": "CNC1=NC[SiH2]C1",
   "reaction_energy": -160,
   "barrier": 241,
   "error": 2
  },
  {
   "product": "C/N=C1/NC1[SiH2]C",
   "reaction_energy": -5,
   "barrier": 385,
   "error": 2
  }
 ]
}


{
 "reactant": "CC#CCC(=O)OO",
 "reactions_kj_mol": [
  {
   "product": "C/C=C1\\CC(=O)OO1",
   "reaction_energy": -90,
   "barrier": 249,
   "error": 1
  },
  {
   "product": "CC1=CC1C(=O)OO",
   "reaction_energy": 54,
   "barrier": 294,
   "error": 1
  },
  {
   "product": "Cc1ccc(OO)o1",
   "reaction_energy": -46,
   "barrier": 295,
   "error": 1
  },
  {
   "product": "CC1=C=CC(OO)O1",
   "reaction_energy": 230,
   "barrier": 365,
   "error": 2
  }
 ]
}